Calculated reaction path (electronic energies, gas phase; machine-learned potential, ±0.8 kcal/mol)

C=C[C@](CN)(N=C=O)[C@@H](N)O → C=CC(C=O)(CN)N=C=O.N (loss of ammonia)

22
reactant, positions in Å
C -0.6 1.4 -1.9
C -1.0 0.5 -1.1
C -0.3 -0.1 0.0
C 1.3 0.1 -0.0
N 2.0 -0.5 -1.1
N -0.5 -1.6 0.1
C -0.5 -2.4 -0.8
O -0.5 -3.3 -1.6
C -0.9 0.4 1.4
N -0.3 -0.3 2.5
O -0.6 1.8 1.5
H 0.4 1.9 -1.8
H -1.2 1.8 -2.7
H -2.0 0.1 -1.3
H 1.7 -0.3 0.9
H 1.4 1.2 -0.0
H 2.0 -1.5 -1.0
H 1.5 -0.3 -2.0
H -2.0 0.3 1.3
H -0.3 -1.3 2.3
H -0.8 -0.1 3.3
H 0.2 1.9 1.9

22
transition state, 40.1 kcal/mol above the reactant
C -0.7 1.5 -2.0
C -1.0 0.5 -1.2
C -0.3 -0.1 0.0
C 1.2 0.2 -0.1
N 1.9 -0.5 -1.2
N -0.5 -1.5 0.2
C -0.6 -2.4 -0.6
O -0.6 -3.4 -1.3
C -0.8 0.6 1.3
N -0.2 -0.0 2.5
O -0.3 1.9 1.5
H 0.3 2.0 -1.8
H -1.3 1.8 -2.8
H -2.0 -0.0 -1.3
H 1.7 -0.2 0.8
H 1.4 1.2 -0.2
H 1.9 -1.5 -1.2
H 1.4 -0.3 -2.1
H -1.9 0.5 1.3
H 0.4 -0.9 2.4
H -0.9 -0.3 3.2
H 0.2 1.1 2.6

22
product, 8.5 kcal/mol relative to the reactant
C -0.6 1.7 -2.2
C -1.1 0.7 -1.5
C -0.5 0.1 -0.3
C 1.0 0.1 -0.3
N 1.7 -0.6 -1.3
N -1.1 -1.3 -0.1
C -0.9 -2.3 -0.7
O -0.7 -3.4 -1.1
C -1.0 0.9 0.9
N 0.5 -0.4 3.2
O -0.6 2.0 1.2
H 0.4 2.2 -1.9
H -1.1 2.1 -3.1
H -2.1 0.3 -1.9
H 1.3 -0.4 0.7
H 1.3 1.1 -0.2
H 1.6 -1.6 -1.3
H 1.3 -0.4 -2.2
H -1.8 0.4 1.5
H 1.3 -0.9 3.5
H -0.3 -0.6 3.8
H 0.7 0.6 3.3

Bond lengths, start to saddle to product (Å; atoms in order): C9-N10 1.45, 1.54, 3.01; O11-H22 0.96, 1.40, 2.81; N10-H22 2.28, 1.19, 1.01